Isomers, calculated energies in kcal/mol (gas phase, electronic energies; best shapes found)

| isomer | energy |
|---|---|
| C=CC(C=C=O)OC | 0.0 |
| CO[C@H]1C(=C=O)[C@@H]1C | 12.1 ± 0.3 |
| C=CC(C#CO)OC | 32.2 ± 0.3 |

| isomer | energy |
|---|---|
| CCC(=O)CS(C)=O | 0.0 |
| CC/C([O-])=C/[S+](C)O | 13.5 ± 0.6 |
| CC/C([O-])=C\[S+](C)O | 21.1 ± 0.6 |
| [CH2-][S+](O)CC(=O)CC | 30.0 ± 0.6 |
| [CH2-][S+]1CC(O)(CC)O1 | 30.8 ± 0.6 |

| isomer | energy |
|---|---|
| Cc1ccc(CC(=O)O)o1 | 0.0 |
| CC#CCC(=O)CC(=O)O | 29.4 ± 0.4 |
| CC1=C=CC(=O)CC(O)O1 | 57.8 ± 0.4 |

| isomer | energy |
|---|---|
| COCC(=O)CO[N+](=O)[O-] | 0.0 |
| COC1ON(O)OCC1=O | 7.6 ± 0.7 |
| COCC1(O[N+](=O)[O-])CO1 | 20.9 ± 0.7 |